Calculated reaction path (electronic energies, gas phase; machine-learned potential, ±2 kJ/mol)

CC1=C(C(C)Br)[SiH2]NC1 → Br.C=C1CN[SiH2]/C1=C\C (loss of hydrogen bromide)

Start (Å)
C -1.5 1.7 -0.3
C -1.0 0.3 -0.0
C 0.3 -0.0 0.1
C 1.4 0.9 0.0
C 2.7 0.4 -0.5
Br 1.7 1.7 1.8
Si 0.3 -1.9 0.5
N -1.3 -2.0 0.4
C -2.1 -0.8 0.1
H -2.6 1.7 -0.3
H -1.1 2.1 -1.2
H -1.2 2.4 0.5
H 1.1 1.8 -0.6
H 3.0 -0.5 0.1
H 2.5 -0.0 -1.5
H 3.4 1.1 -0.5
H 1.0 -2.2 1.8
H 1.1 -2.6 -0.6
H -1.9 -2.8 0.6
H -2.7 -0.8 -0.8
H -2.7 -0.5 0.9

Saddle point (Å), 147 kJ/mol above the start
C -1.4 1.6 -0.3
C -1.1 0.3 -0.2
C 0.3 -0.2 -0.4
C 1.3 0.6 -0.6
C 2.7 0.3 -0.4
Br 0.7 2.6 1.8
Si 0.3 -2.0 0.2
N -1.4 -2.0 0.4
C -2.1 -0.7 0.3
H -2.5 1.9 -0.1
H -0.9 2.3 -1.0
H -0.7 2.0 0.7
H 1.1 1.7 -0.9
H 2.9 -0.7 -0.1
H 3.2 0.4 -1.4
H 3.2 1.0 0.3
H 1.1 -2.2 1.4
H 0.8 -2.9 -0.9
H -2.0 -2.8 0.8
H -2.9 -0.8 -0.4
H -2.5 -0.4 1.2

Product (Å), +88 kJ/mol from the start
C -1.5 1.4 -0.9
C -1.1 0.3 -0.2
C 0.3 -0.2 -0.3
C 1.4 0.6 -0.5
C 2.8 0.2 -0.6
Br -0.3 2.8 2.4
Si 0.3 -2.0 0.1
N -1.4 -1.9 0.6
C -2.0 -0.6 0.6
H -2.6 1.7 -0.8
H -0.9 2.0 -1.5
H -0.7 2.2 1.2
H 1.2 1.7 -0.7
H 2.9 -0.9 -0.4
H 3.2 0.4 -1.6
H 3.4 0.7 0.1
H 1.2 -2.3 1.3
H 0.6 -2.9 -1.0
H -1.9 -2.6 1.0
H -3.0 -0.6 0.2
H -2.0 -0.2 1.6

Changing bonds at start, saddle and product (Å; atoms numbered as listed): C1–H12 1.09, 1.27, 2.36; C4–Br6 1.99, 3.11, 4.04; Br6–H12 3.28, 1.83, 1.43


C#CCC(Cl)C[O-] → C#CCC1CO1.[Cl-] (loss of chloride)

Start (Å)
O -1.5 -1.5 -1.0
C -0.6 -1.5 0.0
C -0.7 -0.2 0.8
Cl 0.3 -0.1 2.3
C -0.4 1.0 -0.2
C 1.0 1.1 -0.6
C 2.1 1.2 -0.9
H -0.9 -2.3 0.8
H 0.4 -1.6 -0.2
H -1.8 -0.0 1.1
H -1.0 0.8 -1.1
H -0.7 2.0 0.3
H 3.2 1.3 -1.2

Saddle point (Å), 29 kJ/mol above the start
O -1.4 -1.4 -0.9
C -0.5 -1.5 0.1
C -0.9 -0.2 0.6
Cl 0.1 0.2 2.5
C -0.5 1.0 -0.2
C 0.9 1.0 -0.6
C 2.1 1.1 -1.1
H -0.7 -2.3 0.8
H 0.6 -1.6 -0.2
H -1.8 -0.2 1.0
H -1.1 1.1 -1.0
H -0.6 1.9 0.5
H 3.1 1.1 -1.4

Product (Å), -74 kJ/mol from the start
O -1.2 -1.2 -0.8
C -0.2 -1.6 0.2
C -0.9 -0.4 0.3
Cl -1.3 1.4 3.2
C -0.2 1.0 -0.0
C 0.9 0.9 -0.9
C 1.9 0.8 -1.7
H -0.5 -2.4 0.8
H 0.8 -1.6 -0.2
H -1.7 -0.3 1.1
H -1.0 1.6 -0.5
H 0.0 1.4 0.9
H 2.7 0.7 -2.3

Changing bonds at start, saddle and product (Å; atoms numbered as listed): C3–Cl4 1.83, 2.25, 3.39; O1–C3 2.34, 1.99, 1.44